Calculated reactions, lowest barriers found (gas phase, electronic energies; products apart; closed-shell steps only)

COC(=O)CSSCS
→ COC(=O)CSCSS: barrier 233 ± 3 kJ/mol, ΔE 12 ± 3 kJ/mol
→ C=S.COC(=O)CSS: barrier 284 ± 9 kJ/mol, ΔE 116 ± 3 kJ/mol
→ CO/C(O)=C\SSCS: barrier 303 ± 3 kJ/mol, ΔE 108 ± 3 kJ/mol
→ COC(=O)CS.S=CS: barrier 305 ± 3 kJ/mol, ΔE 95 ± 3 kJ/mol
→ CO[C@@]1(O)CSS[C@H]1S: barrier 322 ± 3 kJ/mol, ΔE 46 ± 3 kJ/mol
→ C=O.O[C]CSSCS: barrier 452 ± 3 kJ/mol, ΔE 357 ± 3 kJ/mol